Computed activation energies (electronic energies, gas phase; machine-learned potential, ±0.03 eV)

From CC1=CC(N)=C2CC1C2=O

| product | barrier (eV) | kind |
|---|---|---|
| CC1=CCC(=C=O)C(N)=C1 | 0.19 | ring opening |
| C=C1C(=O)C=C(C)C=C1N | 0.91 | ring opening |
| C=C1C(=N)CC(C)=CC1=O | 3.02 |  |

From C[C@H]1CCC=N[C@@H]1[C@H](C)O

| product | barrier (eV) | kind |
|---|---|---|
| CC1C=NCCC1.CC=O | 2.23 | loss of acetaldehyde |
| C=C[C@H]1N=CCC[C@@H]1C.O | 3.10 | loss of water |
| C.C[C@H]1CCC=N[C@@H]1C=O | 3.96 | loss of methane |
| C=CO.CC1CCC=NC1 | 4.74 |  |

From CC(Br)(CO)C(=N)Cl

| product | barrier (eV) | kind |
|---|---|---|
| C/C(Br)=C(\N)Cl.C=O | 1.78 | loss of formaldehyde |
| C/C(Br)=C(/N)Cl.C=O | 1.84 | loss of formaldehyde |
| CC(Br)(C#N)CO.Cl | 1.98 | loss of hydrogen chloride |
| Br.C=C(CO)C(=N)Cl | 2.43 | loss of hydrogen bromide |
| C[C@]1(Br)CO[C@@]1(N)Cl | 2.68 |  |
| C=O.CC(Br)C(=N)Cl | 4.33 | loss of formaldehyde |

From CSCC(=O)C(=O)CC(=O)O

| product | barrier (eV) | kind |
|---|---|---|
| C=C(O)C(=O)CSC.O=C=O | 1.40 | loss of carbon dioxide |
| CSCC1(O)OC(O)=CC1=O | 1.87 |  |
| CSCC1(O)OC(=O)CC1=O | 1.97 |  |
| C/[S+]=C\C([O-])=C(/O)CC(=O)O | 2.25 | [1,4] hydrogen shift |
| CSCC(=O)C(=O)C=C(O)O | 2.81 | [1,3] hydrogen shift |
| CSCC(=O)/C(O)=C\C(=O)O | 2.85 | [1,3] hydrogen shift |
| CS/C=C(\O)C(=O)CC(=O)O | 3.06 | [1,3] hydrogen shift |